Calculated reaction path (gas phase, no zero-point energy; machine-learned potential, ±0.5 kcal/mol)

O=C(O)C1(O)O[SiH2]1 → O=C(O)C(=O)[SiH2]O

Reactant (Å):
O 1.23 0.49 -2.03
C 1.08 0.26 -0.86
O 2.05 0.41 0.05
C -0.24 -0.24 -0.32
O -0.95 -0.93 -1.26
O -0.04 -0.96 0.96
Si -1.04 0.35 1.20
H 1.76 -0.04 0.85
H -0.43 -0.90 -2.08
H -0.49 1.43 2.04
H -2.46 0.07 1.43

Transition state (Å), 9.6 kcal/mol above it:
O 1.25 0.21 -2.14
C 1.09 0.17 -0.93
O 2.01 0.18 -0.02
C -0.37 0.07 -0.47
O -1.10 -0.41 -1.40
O 0.35 -0.88 1.51
Si -0.84 0.15 1.37
H 1.54 -0.22 0.80
H -0.51 -0.53 -2.18
H -0.70 1.52 1.90
H -2.23 -0.32 1.54

Product (Å), at -32.4 kcal/mol:
O 1.15 0.08 -2.37
C 1.01 0.05 -1.05
O 1.93 0.01 -0.27
C -0.45 0.07 -0.57
O -1.31 0.15 -1.42
O 0.40 -0.75 2.09
Si -0.80 0.04 1.33
H 1.27 -0.60 1.73
H 0.25 0.12 -2.73
H -0.93 1.46 1.71
H -2.06 -0.68 1.53

Bond lengths, start to saddle to product (Å; atoms in order): O3–H8 0.97, 1.03, 2.19; C4–O6 1.48, 2.31, 2.91; O5–H9 0.97, 0.99, 2.04; O1–H9 2.17, 1.90, 0.97; O6–H8 2.02, 1.53, 0.96